Lowest calculated barriers found (gas phase, electronic energies; relative to the pair in contact; products in contact)

reaction, reaction energy, barrier (kcal/mol)
C=C[O-].COCC1CS1 >> C=COCC([S-])COC  -10.4 ± 0.6  10.5 ± 0.6
C=C[O-].COCC1CS1 >> C=COC(C[S-])COC  -11.6 ± 0.6  13.0 ± 0.6
C=C[O-].COCC1CS1 >> C=CO.CO/C=C/C[S-]  +1.9 ± 0.6  21.4 ± 0.7
C=C[O-].COCC1CS1 >> C=C([S-])COC.C=CO  -16.8 ± 0.6  40.7 ± 0.7
C=C[O-].c1cc(C2CS2)ccn1 >> C=COCC([S-])c1ccncc1  -13.0 ± 0.8  10.0 ± 0.8
C=C[O-].c1cc(C2CS2)ccn1 >> C=COC(C[S-])c1ccncc1  -9.1 ± 0.8  11.9 ± 0.8
C=C[O-].c1cc(C2CS2)ccn1 >> C=COC1C=NC=C/C1=C/C[S-]  +20.6 ± 0.8  25.9 ± 0.8
C=C[O-].c1coc(C2CS2)c1 >> C=COC(C[S-])c1ccco1  -8.1 ± 0.8  12.1 ± 0.8
C=C[O-].c1coc(C2CS2)c1 >> O=CCCC([S-])c1ccco1  -32.3 ± 0.8  13.4 ± 0.8
C=C[O-].c1coc(C2CS2)c1 >> C=CO.[S-]/C=C/c1ccco1  -25.4 ± 0.8  34.6 ± 2.1
C1O[C@@H]1[C@@H]1CS1.CC(=O)[O-] >> CC(=O)O[C@H](C[S-])[C@@H]1CO1  -2.1 ± 0.7  15.0 ± 0.7
C1O[C@@H]1[C@@H]1CS1.CC(=O)[O-] >> CC(=O)OC[C@H]([O-])[C@@H]1CS1  +1.2 ± 0.7  18.3 ± 0.7
C1O[C@@H]1[C@@H]1CS1.CC(=O)[O-] >> C=CC1CO1.CC(=O)O[S-]  +26.6 ± 0.7  31.1 ± 0.7
C1O[C@@H]1[C@@H]1CS1.CC(=O)[O-] >> C=C([S-])C1CO1.CC(=O)O  -10.3 ± 0.7  45.6 ± 0.7
CC(=O)[O-].FC(F)C1CS1 >> CC(=O)OCC([S-])C(F)F  -7.8 ± 0.7  9.5 ± 0.7
CC(=O)[O-].FC(F)C1CS1 >> CC(=O)OC(C[S-])C(F)F  -5.2 ± 0.7  17.4 ± 0.7
CC(=O)[O-].FC(F)C1CS1 >> C=CC(F)F.CC(=O)O[S-]  +20.9 ± 0.7  26.1 ± 0.7
CC(=O)[O-].FC(F)C1CS1 >> C=C([S-])C(F)F.CC(=O)O  -11.4 ± 0.7  40.6 ± 0.8
CC(=O)[O-].FC(F)C1CS1 >> CC(=O)O.FC(F)/C=C/[S-]  -14.0 ± 0.7  46.6 ± 0.7
CC(=O)[O-].FC1CS1 >> CC(=O)OCC(F)[S-]  -8.5 ± 0.6  10.6 ± 0.6
CC(=O)[O-].FC1CS1 >> CC(=O)OC(F)C[S-]  -8.5 ± 0.6  14.6 ± 0.6
CC(=O)[O-].FC1CS1 >> C=C(F)[S-].CC(=O)O  -13.3 ± 0.6  45.9 ± 0.6
CC(=O)[O-].FC1CS1 >> CC(=O)OC1CS1.[F-]  +17.8 ± 0.6  47.1 ± 0.6
CC(=O)OC1CS1.CC(=O)[O-] >> CC(=O)OCC([S-])OC(C)=O  -9.9 ± 0.8  13.5 ± 0.8
CC(=O)OC1CS1.CC(=O)[O-] >> CC(=O)OC(C)=O.O=CC[S-]  +1.0 ± 0.8  13.6 ± 0.8
CC(=O)OC1CS1.CC(=O)[O-] >> C=C([O-])OC1CS1.CC(=O)O  +12.8 ± 0.8  14.9 ± 0.8
CC(=O)OC1CS1.CC(=O)[O-] >> C=COC(C)=O.CC(=O)O[S-]  +22.2 ± 0.8  30.1 ± 0.8
CC(=O)OC1CS1.CC(=O)[O-] >> C=C([O-])O[C@@](C)(O)O[C@H]1CS1  +24.6 ± 0.8  35.5 ± 0.8
CC(=O)[O-].ClC1CS1 >> CC(=O)OCC([S-])Cl  -9.5 ± 0.6  10.8 ± 0.6
CC(=O)[O-].ClC1CS1 >> CC(=O)OC(Cl)C[S-]  -5.7 ± 0.6  18.5 ± 0.6
CC(=O)[O-].ClC1CS1 >> CC(=O)OC1CS1.[Cl-]  -7.1 ± 0.6  30.1 ± 0.6
CC(=O)[O-].ClC1CS1 >> CC(=O)O.[S-]/C=C/Cl  -10.6 ± 0.6  39.7 ± 0.6